Computed reactions and their energies (electronic energies, gas phase; reactants and products apart; closed-shell steps only; from a machine-learned potential)

C=C(C#N)CS.CO/C(N)=N\N

| product | reaction energy (kcal/mol) |
|---|---|
| C=C(C#N)CS.CO.N=C=NN | +27.6 ± 0.8 |
| C=CCS.COC(=N)N(N)C#N | +8.8 ± 0.8 |
| C=CCS.COC(N)(C#N)N=N | +18.4 ± 0.8 |

C/C=C(\N)N(C)CCCl

| product | reaction energy (kcal/mol) |
|---|---|
| C=CCl.CC/C(N)=N\C | +11.7 ± 0.6 |
| CCC(=N)N(C)CCCl | -10.3 ± 0.6 |

C/C=C(\C(O)=C=S)C1(C)CO1

| product | reaction energy (kcal/mol) |
|---|---|
| C=C/C(=C(/O)C=S)C1(C)CO1 | -15.0 ± 0.8 |
| C=C/C(=C(/O)[C]S)C1(C)CO1 | +32.5 ± 0.8 |
| CC/C(=C(\[O-])C#[S+])C1(C)CO1 | +17.8 ± 0.8 |
| C/C=C(\C(O)=C=S)C(C)C=O | -18.2 ± 0.8 |

C[C@@H]1SCS[C@H]2C[C@H]12

| product | reaction energy (kcal/mol) |
|---|---|
| CC1C=CCSCS1 | -22.2 ± 0.6 |
| CC1CC=CSCS1 | -23.0 ± 0.6 |
| C=C1CC(C)SCS1 | -27.8 ± 0.6 |
| C=C1CSCSC1C | -25.7 ± 0.6 |

C=C=C(Br)C/C=C/C

| product | reaction energy (kcal/mol) |
|---|---|
| C=C1[C@@H](C)[C@@H]2C[C@]12Br | -1.3 ± 0.6 |
| C=CC(C)CC#CBr | +7.8 ± 0.6 |
| C#C[C@@]1(Br)C[C@H]1CC | +8.2 ± 0.6 |
| C=C[C@@H]1C[C@]1(Br)C=C | -4.1 ± 0.6 |
| C=C[C@@H]1C[C@@]1(Br)C=C | -3.7 ± 0.6 |
| C=C1C(Br)=CCC1C | -34.5 ± 0.6 |
| CC1C=CC(Br)=CC1 | -35.2 ± 0.6 |

CC(C)(N)C(C)(C)NO

| product | reaction energy (kcal/mol) |
|---|---|
| CC(C)=N.CC(C)=N.O | -13.6 ± 0.6 |
| CC(C)=NO.C[C-](C)[NH3+] | +71.5 ± 0.6 |
| CC(C)=N.CC(C)NO | +14.7 ± 0.6 |
| C.CC(=N)C(C)(C)NO | +11.9 ± 0.6 |
| CC(C)C(C)(C)N.N=O | +30.8 ± 2.1 |

CCC(C)(C)SC(C)O

| product | reaction energy (kcal/mol) |
|---|---|
| CC=O.CCC(C)(C)S | +13.0 ± 0.6 |
| C=CSC(C)(C)CC.O | +15.9 ± 0.6 |
| CC(O)=S.CCC(C)C | +5.5 ± 0.6 |
| CC(O)SCC(C)(C)C | -1.5 ± 0.6 |
| C.CCC(C)(C)SC=O | +5.0 ± 0.6 |

C=C(C)C(O)(O)C(C)C

| product | reaction energy (kcal/mol) |
|---|---|
| C=C(C)C(=O)C(C)C.O | +5.7 ± 0.4 |
| CC(C)C1(O)OC1(C)C | +8.3 ± 0.4 |
| C=C(C)C(O)=C(C)C.O | +17.9 ± 0.4 |
| C=CC.CC(C)C(=O)O | -0.4 ± 0.4 |
| C=C(C)C(=O)O.CCC | -2.2 ± 0.4 |

C=C[C@@H]1C=N[C@H]1N

| product | reaction energy (kcal/mol) |
|---|---|
| C=C/C=C/N=C/N | -21.1 ± 0.5 |
| C=C/C=C\N=C/N | -18.2 ± 0.5 |
| C#N.C=C/C=C/N | -4.6 ± 0.5 |
| C/C=C/C=N\C=N | -15.0 ± 0.5 |
| C[C@@H]1[C@@H]2N=C(N)[C@H]12 | +5.1 ± 0.5 |
| C=CC(C=N)C=N | -8.7 ± 0.5 |
| NC1=N[C@H]2CC[C@@H]12 | -6.5 ± 0.5 |

O=C1CC(CBr)C1

| product | reaction energy (kcal/mol) |
|---|---|
| C=C=O.C=CCBr | +25.8 ± 0.5 |
| O=C1CCC(Br)C1 | -20.4 ± 0.5 |
| Br.C=C1CC(=O)C1 | +22.8 ± 0.5 |
| C=CCC(=O)CBr | +1.2 ± 0.5 |
| Br.O=C1C[C@@H]2C[C@H]12 | +27.0 ± 0.5 |
| CC(C=C=O)CBr | +1.3 ± 0.5 |
| OC1=CC(CBr)C1 | +13.4 ± 0.5 |

NCO/C=C/O

| product | reaction energy (kcal/mol) |
|---|---|
| C=N.O=CCO | +7.1 ± 0.5 |
| C=N.O/C=C/O | +18.9 ± 0.4 |
| NCOCC=O | -8.3 ± 0.4 |

C/C=C(/N)N=O.C=C1C(=C)C1N

| product | reaction energy (kcal/mol) |
|---|---|
| C[C@@H]1CC2=C(C[N+]([O-])=C1N)[C@@H]2N | -42.4 ± 0.8 |